Calculated relative energies of isomers, kcal/mol (gas phase, electronic energies; best shapes found; from a machine-learned potential, ±0.8 kcal/mol)

| isomer | energy |
|---|---|
| CSO[Si](C)(C)C(=O)CCC(C)=O | 0.0 |
| CS(=O)C(=O)CCC(=O)[Si](C)(C)C | 32.5 |
| CS(=O)C1=CCC(O)([Si](C)(C)C)O1 | 42.2 |

| isomer | energy |
|---|---|
| C=C1C(=O)CCC1(O)c1cccs1 | 0.0 |
| C=CC(=O)CCC(=O)c1cccs1 | 1.4 |
| C=CC1(O)CC=C(c2cccs2)O1 | 11.4 |
| C=CC1=CCC(=O)[C@@H]2SC=C[C@H]2O1 | 28.0 |
| C=C=C1CCC(O)(c2cccs2)O1 | 28.0 |
| O=C1CCC2=C3SC=C[C@@H]3[C@H]1CO2 | 32.8 |
| C=CC(=O)CCC(=O)C=C=CC=S | 48.8 |
| O=C1CCC2=C3SC=C[C@@H]3[C@@H]1CO2 | 61.0 |

| isomer | energy |
|---|---|
| N=CC(Cl)(Br)C(=O)Cl | 0.0 |
| N=CC(Cl)(Cl)C(=O)Br | 0.7 |
| ClC1=CNOC1(Cl)Br | 38.6 |

| isomer | energy |
|---|---|
| O=C1CCCO[SiH2]1 | 0.0 |
| O=C1CCC([SiH3])O1 | 14.8 |
| OC1CC=C([SiH3])O1 | 33.0 |
| O=CCCC(=O)[SiH3] | 35.6 |
| O=CC/C=C(\O)[SiH3] | 38.9 |
| OC1([SiH3])CC=CO1 | 39.9 |
| OC1CCC(=[SiH2])O1 | 55.6 |
| O=CCCC(O)=[SiH2] | 62.5 |